Calculated reactions, lowest barriers found (gas phase, electronic energies; products apart; closed-shell steps only; machine-learned potential)

**C#CC(N)(O)CCP**

| product | barrier (kcal/mol) | reaction energy (kcal/mol) | kind |
|---|---|---|---|
| C#CC(=O)CCP.N | 39.8 ± 0.6 | 6.9 ± 0.6 | loss of ammonia |
| N[C@]1(O)CCP2C[C@H]21 | 50.7 ± 0.6 | -43.7 ± 0.6 |  |
| C#C.NC(=O)CCP | 54.0 ± 0.6 | -2.8 ± 0.6 | loss of acetylene |
| C#CC(=N)CCP.O | 54.9 ± 0.6 | 8.8 ± 0.6 | loss of water |
| NC(=C=CO)CCP | 60.9 ± 0.6 | -1.2 ± 0.6 | [1,3] shift of a group |
| C=C1OC1(N)CCP | 76.0 ± 0.6 | -2.3 ± 0.6 |  |

**C/N=C(/C)NO[C@H](O)[C@@H](C)O**

| product | barrier (kcal/mol) | reaction energy (kcal/mol) | kind |
|---|---|---|---|
| C/N=C(/C)NO.CC(O)C=O | 66.4 ± 0.8 | 13.9 ± 0.8 |  |

**C=C(Br)/C=C(\Cl)CNPCl**

| product | barrier (kcal/mol) | reaction energy (kcal/mol) | kind |
|---|---|---|---|
| ClPNCC1(Cl)C=C(Br)C1 | 47.6 ± 0.7 | 3.4 ± 0.7 | ring closure (ring of 4) |
| C=C(Br)/C=C(\Cl)CN=P.Cl | 48.9 ± 0.7 | 44.0 ± 0.7 | loss of hydrogen chloride |
| Br.C=C=C/C(Cl)=C/NPCl | 58.6 ± 0.7 | 24.0 ± 0.8 | loss of hydrogen bromide |
| Br.C#C/C=C(\Cl)CNPCl | 60.1 ± 2.1 | 30.6 ± 0.7 | loss of hydrogen bromide |
| C/C(Br)=C\C(Cl)=C/NPCl | 68.3 ± 0.7 | -6.7 ± 0.7 | [1,5] hydrogen shift |
| C=C(Br)CC1(Cl)CN1PCl | 75.1 ± 0.7 | 17.0 ± 0.7 |  |
| C/C(Br)=C/C(Cl)=C/NPCl | 82.7 ± 0.7 | -7.7 ± 0.7 | [1,5] hydrogen shift |

**C=CC(=C)SC(=N)/N=C\C**

| product | barrier (kcal/mol) | reaction energy (kcal/mol) | kind |
|---|---|---|---|
| C=CC(=S)CC(C)N=C=N | 29.4 ± 0.7 | -5.8 ± 0.7 | [3,3] sigmatropic shift |
| C/C=N\C#N.C=CC(C)=S | 37.5 ± 0.7 | 9.1 ± 0.7 |  |
| C=C=CCNC(=S)/N=C\C | 49.4 ± 0.7 | 5.8 ± 0.7 | [3,3] sigmatropic shift |
| C/C=N\C#N.C=CC(=C)S | 53.4 ± 0.8 | 14.0 ± 0.7 |  |